Computed reactions, easiest found (gas phase, no zero-point energy; products apart; from a machine-learned potential, ±0.7 kcal/mol)

NC(=O)C(=O)OC(F)(F)F
  N=C(O)C(=O)OC(F)(F)F   barrier 51 kcal/mol; ΔE = 13 kcal/mol
  NC(=O)C(=O)F.O=C(F)F   barrier 51 kcal/mol; ΔE = 8 kcal/mol
  NC(=O)OC(F)(F)F.[C-]#[O+]   barrier 54 kcal/mol; ΔE = 2 kcal/mol
  O=C1NC1(O)OC(F)(F)F   barrier 64 kcal/mol; ΔE = 51 kcal/mol
  [NH2+]=C(OC(F)(F)F)C(=O)[O-]   barrier 70 kcal/mol; ΔE = 30 kcal/mol

---

N#CCC(=O)C(=O)[SiH3]
  N#C/C=C1/OC1(O)[SiH3]   barrier 47 kcal/mol; ΔE = 28 kcal/mol
  N#CCC(=O)C(O)=[SiH2]   barrier 65 kcal/mol; ΔE = 15 kcal/mol
  O=C1CC=N[SiH2]C1=O   barrier 67 kcal/mol; ΔE = -11 kcal/mol
  N#C/C=C(/O)C(=O)[SiH3]   barrier 67 kcal/mol; ΔE = -1 kcal/mol
  N#C/C=C(\O)C(=O)[SiH3]   barrier 69 kcal/mol; ΔE = -1 kcal/mol
  N=C=CC(=O)C(=O)[SiH3]   barrier 80 kcal/mol; ΔE = 16 kcal/mol

---

CC(=O)C(=O)OC(F)(F)F
  CC(=O)C(=O)F.O=C(F)F   barrier 48 kcal/mol; ΔE = 8 kcal/mol
  CC(=O)F.O=C(F)F.[C-]#[O+]   barrier 55 kcal/mol; ΔE = 4 kcal/mol
  C=C(O)C(=O)OC(F)(F)F   barrier 72 kcal/mol; ΔE = 3 kcal/mol
  C=C=O.O=COC(F)(F)F   barrier 87 kcal/mol; ΔE = 26 kcal/mol

---

NC(=O)C(=O)C(=O)OC(F)(F)F
  NC(=O)C(=O)C(=O)F.O=C(F)F   barrier 49 kcal/mol; ΔE = 8 kcal/mol
  N=C(O)C(=O)C(=O)OC(F)(F)F   barrier 52 kcal/mol; ΔE = 13 kcal/mol
  O=C1NC1(O)C(=O)OC(F)(F)F   barrier 58 kcal/mol; ΔE = 36 kcal/mol
  O=C1NC(O)(OC(F)(F)F)C1=O   barrier 62 kcal/mol; ΔE = 20 kcal/mol
  N=C=O.O=C=C(O)OC(F)(F)F   barrier 66 kcal/mol; ΔE = 57 kcal/mol
  N=C1OC(O)(OC(F)(F)F)C1=O   barrier 69 kcal/mol; ΔE = 34 kcal/mol
  N=C=O.O[C]OC(F)(F)F.[C-]#[O+]   barrier 83 kcal/mol; ΔE = 53 kcal/mol

---

C=C(C)C(=O)C(N)=O
  C=C(C)C1(O)OC1=N   barrier 47 kcal/mol; ΔE = 43 kcal/mol
  C=C(C)C(=O)C(=N)O   barrier 49 kcal/mol; ΔE = 14 kcal/mol
  C=C(C)C1(O)NC1=O   barrier 53 kcal/mol; ΔE = 44 kcal/mol
  CC1=C(C(N)=O)OC1   barrier 53 kcal/mol; ΔE = 24 kcal/mol
  C=CC.N=C=O.[C-]#[O+]   barrier 76 kcal/mol; ΔE = 22 kcal/mol
  CC1CNC(=O)C1=O   barrier 90 kcal/mol; ΔE = -6 kcal/mol
  C=C1COC(N)C1=O   barrier 96 kcal/mol; ΔE = 23 kcal/mol

---

CS(=O)C(=O)C(=O)OC(F)(F)F
  CSOC(=O)OC(F)(F)F.[C-]#[O+]   barrier 19 kcal/mol; ΔE = -18 kcal/mol
  CS(=O)C(=O)C(=O)F.O=C(F)F   barrier 49 kcal/mol; ΔE = 9 kcal/mol

---

CC#CC(=O)C(=O)C=O
  CC#CC(O)=C=O.[C-]#[O+]   barrier 46 kcal/mol; ΔE = 13 kcal/mol
  C=C=C=C(O)C(=O)C=O   barrier 64 kcal/mol; ΔE = 8 kcal/mol
  CC1=C=C2OC(O1)C2=O   barrier 75 kcal/mol; ΔE = 59 kcal/mol

---

NC(=O)C(=O)Cc1ccccc1
  N=C(O)C(=O)Cc1ccccc1   barrier 50 kcal/mol; ΔE = 14 kcal/mol
  [NH2+]=C(O)/C([O-])=C\c1ccccc1   barrier 54 kcal/mol; ΔE = 35 kcal/mol
  NC(=O)C1=C[C@H]2C=CC=C[C@@H]2O1   barrier 88 kcal/mol; ΔE = 43 kcal/mol
  N=C1O[C@H]2C=CC=C[C@@H]2CC1=O   barrier 90 kcal/mol; ΔE = 45 kcal/mol